Lowest calculated barriers found (electronic energies, gas phase; relative to separate molecules; closed-shell steps only; from a machine-learned potential, ±0.04 eV)

O=[N+]([O-])c1ccc(C2=CC2)cc1.OO

| product | reaction energy (eV) | barrier (eV) | kind |
|---|---|---|---|
| [O-][N+](O)(OO)c1ccc(C2=CC2)cc1 | 1.20 | 1.75 | addition |